Isomers by computed energy, kcal/mol (electronic energies, gas phase; best shapes found; machine-learned potential)

CN1CC2=CCCCC21  0.0
C=CC(=C)/C(CC)=N/C  0.4 ± 0.6
C=CC1=C(CC)N(C)C1  11.4 ± 0.6

C/C(F)=C(/[SiH3])C/C(C)=N/N  0.0
CC(/C=C(/[SiH3])C(C)F)=N/N  1.3 ± 0.7
C[C@H](F)[C@]1([SiH3])C[C@]1(C)N=N  14.0 ± 0.7
C/C(CC(=[SiH2])C(C)F)=N\N  20.6 ± 0.7

C[C@@]1(O)[C@H]2CC(=N)[C@@H]1C2  0.0
CC1(O)C2C[C-]3C1[NH+]3C2  43.0 ± 0.6
C[C@]1(O)C=C2C[C@H]1CN2  48.6 ± 0.6
C[C@]1(O)C2=CC[C@H]1CN2  51.5 ± 0.6

COC/C(CF)=N/SCC#N  0.0
CO/C=C(\CF)NSCC#N  4.0 ± 0.8
C=C=NC(CF)(COC)N=S  44.9 ± 2.1

COC1C=NCC1  0.0
C/N=C\C=C\OC  15.1 ± 0.5
C=N/C(C)=C\OC  16.2 ± 0.5
C=C(/C=N\C)OC  16.3 ± 0.5
C=N[C@H]1C[C@@H]1OC  27.3 ± 0.5

C=C(C#CC)C(C)(C)F  0.0
C=C=C=C(C)C(C)(C)F  10.7 ± 0.6
CC#C[C@]1(C)C[C@@]1(C)F  11.4 ± 0.6

CB(C)NC(C)C  0.0
CCCNB(C)C  2.4 ± 0.5
CBNC(C)CC  8.9 ± 0.5
CBNCC(C)C  10.1 ± 0.5
CBN(C)CCC  18.5 ± 0.5
C[BH-](C)[NH+]=C(C)C  31.5 ± 0.5
C[BH-](C)[NH+]1CC1C  50.6 ± 0.5

CC[C@H]1SC[C@@]1(C)C(C)=O  0.0
C/C=C/C(C)(CS)C(C)=O  3.2 ± 0.7
C/C=C/SC/C(C)=C(\C)O  14.7 ± 0.7

CC[SiH](F)/C=N\C(C)=O  0.0
CC[Si@H]1OC(C)=N[C@H]1F  14.1 ± 0.6
C=C1N[C@@H](F)[Si@@H](CC)O1  22.5 ± 0.6
C=C=N[C@@H](F)[Si@H](O)CC  39.0 ± 0.6
C/C=N/C(F)[Si](=O)CC  42.0 ± 0.6
CC[SiH2]/C(F)=N\C(C)=O  44.1 ± 0.6

CSC(CP(F)Br)OC(=O)O  0.0
CS[C@H]1O[C@@](O)(CBr)OP1F  15.4 ± 0.8
CSC(OC(=O)O)P(F)CBr  21.9 ± 0.8
OC1(O)CSC(P(F)CBr)O1  31.6 ± 0.8
CS[C@H]1OC(O)(O)[C@@H](Br)P1F  32.4 ± 0.8